Isomers, calculated energies in eV (electronic energies, gas phase; best shapes found; ±0.02 eV)

| isomer | energy |
|---|---|
| S/C=C\c1cccs1 | 0.00 |
| S=C/C=C1\CC=CS1 | 0.55 |
| C1=CC2(C=CS2)SC1 | 0.98 |
| S=C[C@H]1[C@@H]2C=CS[C@H]12 | 0.99 |
| S=CC=C=C/C=C\S | 2.00 |

| isomer | energy |
|---|---|
| CC(Cl)C(=O)/C(O)=C\O | 0.00 |
| C[C@H](Cl)C(=O)[C@H](O)C=O | 0.04 |
| CC(Cl)/C(O)=C(\O)C=O | 0.08 |
| C/C(Cl)=C(\O)C(O)C=O | 0.33 |
| C[C@H](Cl)C(=O)[C@@H]1O[C@H]1O | 0.87 |

| isomer | energy |
|---|---|
| CC1=C[C@@H]2C=C(C)[C@@]1(C)C2 | 0.00 |
| CC#CC1CC(C)=C(C)C1 | 0.39 |
| C/C=C1/[C@@H]2C(C)=C(C)C[C@H]12 | 0.66 |

| isomer | energy |
|---|---|
| CC1(Br)CNCOC1 | 0.00 |
| CC1(CBr)CNCO1 | 0.09 |
| C=NCC(C)(Br)CO | 0.50 |